Calculated reactions, lowest barriers found (gas phase, electronic energies; relative to the pair in contact; products in contact)

Start: C=[N+]([O-])[O-].Sc1ccccc1
  [O-]N([O-])CC1C=CC=CC1=[SH+]   activation energy 84 ± 3 kJ/mol; reaction energy 61 ± 3 kJ/mol
  O=[N+]([O-])Cc1ccccc1.[SH-]   activation energy 97 ± 3 kJ/mol; reaction energy -77 ± 3 kJ/mol
  O=NCO.[S-]c1ccccc1   activation energy 301 ± 9 kJ/mol; reaction energy -91 ± 3 kJ/mol